[R]c1ccccn1 with methyl vinyl ether ([4+2] cycloaddition): calculated barriers against R (electronic energies, gas phase; relative to separate molecules; lowest routes found; from a machine-learned potential, ±4 kJ/mol)

R = vinyl: C=COC.C=Cc1ccccn1 → C=CC1=N[C@@H]2C=C[C@H]1[C@@H](OC)C2

R,barrier / kJ/mol,reaction energy / kJ/mol
trifluoromethoxy,137,-19
vinyl,141,-17
cyanomethyl,125,-16
H,134,-8
aminomethyl,142,-18